[1,5] hydrogen shift: 15 computed examples (gas phase, no zero-point energy; closed-shell steps only; machine-learned potential)

barrier, reaction energy in kJ/mol
N=NC(=S)/C(O)=C\S>>N=[NH+]C(=S)/C(O)=C\[S-]  45 ± 9  -12 ± 9
C/N=C1/CC=COC1=C=S>>C=NC1=C(C=S)OC=CC1  71 ± 3  -49 ± 3
[BH3-]OC(/C=C/C)=[O+]\C>>BO/C(=C\CC)OC  82 ± 2  -72 ± 2
C=CC1=C(S)[SiH2]C(=S)C1>>C/C=C1/CC(=S)[SiH2]C1=S  111 ± 3  26 ± 3
C/C(=C/O)OC#CN>>C/C(=C/[O-])OC=C=[NH2+]  129 ± 2  94 ± 3
C=CC1=C(CO)CC(F)O1>>C/C=C1/OC(F)C/C1=C\O  161 ± 3  -9 ± 3
CC/C=C(\C#CN=O)CO>>C/C=C\C(=C=CN=O)CO  182 ± 3  -35 ± 3
C[C@@H](N)C#C[C@@H](N)F>>CC(N)=C=[C-]C([NH3+])F  266 ± 2  244 ± 2
C#CN1CCC(=O)C1=C>>C=C=[N+]1CC=C([O-])C1=C  276 ± 3  165 ± 3
NCC#CC1CC1>>[NH3+]CC#C[C-]1CC1  294 ± 2  287 ± 2
C=C(P)C1=CCCCN1>>C/C(P)=C1\C=CCCN1  319 ± 3  -15 ± 3
CC1=C(C(F)=S)C2=COC2N1>>C=C1NC2OCC2=C1C(F)=S  322 ± 3  -1 ± 3
C/C(CO)=C1/C(O)=CC1Cl>>C/C(=C\O)C1=C(O)CC1Cl  337 ± 3  -13 ± 3
C=C1C=C(C)CCC1=O>>C=C1C=C(C)C(=O)CC1  358 ± 2  -11 ± 2
SCO/C=C\C1=CC1>>SCOCC=C1C=C1  401 ± 2  42 ± 2